Isomers by computed energy, kcal/mol (electronic energies, gas phase; best shapes found; ±0.7 kcal/mol)

O[C@@H]1C=C[C@@H]1C=S  0
O[C@@H]1C[C@@H]2C(=S)[C@H]12  8
O=CCC1C=C1S  12

---

CN(S)B1CCC(C)(F)S1  0
CN1SC(C)(F)CCB1S  1
C[C@@H](F)[C@H]1CB(S)N(C)S1  3
C/C(F)=C\CB(S)N(C)S  21